Calculated reactions, lowest barriers found (gas phase, no zero-point energy; reactants and products apart; closed-shell steps only)

reaction, barrier, reaction energy (kcal/mol)
CC(/C(F)=N/O)=C1/CO1 -> CC1=C(F)N(O)CC1=O | 22 ± 1 | -38 ± 1
CC(/C(F)=N/O)=C1/CO1 -> CC(=C=NO)C(=O)CF | 45 ± 1 | -11 ± 1
C[C@H]1CCC[C@@H](C)N1 -> C=CCCCC(C)N | 73 ± 1 | 20 ± 1
C[C@H]1CCC[C@@H](C)N1 -> C/C=N/C(C)CCC | 89 ± 2 | 14 ± 1
C[C@H]1CCC[C@@H](C)N1 -> C.CC1CCCC=N1 | 107 ± 1 | 17 ± 1
COC1(C)NS1 -> CO/C(C)=[NH+]/[S-] | 27 ± 1 | -4 ± 1
COC1(C)NS1 -> C=C(NS)OC | 41 ± 1 | 0 ± 1
COC1(C)NS1 -> CC1=NS1.CO | 60 ± 1 | 22 ± 1
COC1(C)NS1 -> C=O.CC(=N)S | 61 ± 1 | -4 ± 1
COC1(C)NS1 -> C=C1NS1.CO | 81 ± 1 | 33 ± 1
CC#C[C@H]1CC=C[C@H]1O -> CC=C=CC/C=C\C=O | 42 ± 1 | 9 ± 1
CC#C[C@H]1CC=C[C@H]1O -> CC1=C[C@H]2CC=C[C@H]2O1 | 74 ± 1 | -28 ± 1
CC#C[C@H]1CC=C[C@H]1O -> CC1=C=CCC1/C=C/O | 76 ± 1 | 48 ± 2
CC#C[C@H]1CC=C[C@H]1O -> C=CCC(C#CC)C=O | 76 ± 2 | 10 ± 1
CC#C[C@H]1CC=C[C@H]1O -> CC#CCC/C=C\C=O | 86 ± 1 | 6 ± 1
CC#C[C@H]1CC=C[C@H]1O -> CC1=C[C@H]2C=C[C@@H]1[C@H]2O | 104 ± 1 | -13 ± 1
C1=C[C@H]2N[C@H]2C1 -> C1=CCC=[NH+][CH-]1 | 46 ± 2 | 7 ± 1
C1=C[C@H]2N[C@H]2C1 -> C=C/C=C\C=N | 47 ± 2 | -3 ± 1
C1=C[C@H]2N[C@H]2C1 -> C1=CCNC=C1 | 59 ± 1 | -14 ± 1
C1=C[C@H]2N[C@H]2C1 -> NC1C=CC=C1 | 60 ± 1 | -11 ± 1
CC/N=C(\[SiH2]N)C(C)=O -> CCN=C=C(C)O[SiH2]N | 30 ± 1 | -2 ± 1
CC/N=C(\[SiH2]N)C(C)=O -> C=CO[SiH2]N.[C-]#[N+]CC | 85 ± 1 | 10 ± 1
C=C/C(C#N)=C(/Br)N(C)N=C -> C#N.C=CC(C#N)/C(Br)=N/C | 32 ± 1 | -15 ± 1
CNC(=C=O)[C@]1(N=N)C[C@@H]1O -> CN/C(C=O)=C1/CC1O.N#N | 21 ± 1 | -56 ± 1
CNC(=C=O)[C@]1(N=N)C[C@@H]1O -> CN/C(C=O)=C1\CC1O.N#N | 22 ± 1 | -56 ± 1
CNC(=C=O)[C@]1(N=N)C[C@@H]1O -> CNC1=C(O)O[C@H]2C[C@@]12N=N | 52 ± 1 | -9 ± 1
CNC(=C=O)[C@]1(N=N)C[C@@H]1O -> C=N.N=N[C@@]1(C#CO)C[C@@H]1O | 64 ± 1 | 43 ± 1
CNC(=C=O)[C@]1(N=N)C[C@@H]1O -> CNC(=C=O)C(C)(C=O)N=N | 80 ± 1 | -16 ± 1
NC1[SiH2]CCC1=O -> NC1[SiH-]CCC1=[OH+] | 66 ± 1 | 38 ± 1
NC1[SiH2]CCC1=O -> NC1[SiH2]CC=C1O | 69 ± 1 | 7 ± 1
NC1[SiH2]CCC1=O -> N/C=[SiH]/CCC=O | 71 ± 1 | 39 ± 1
NC1[SiH2]CCC1=O -> NC1=C(O)CC[SiH2]1 | 75 ± 1 | 0 ± 1
NC1[SiH2]CCC1=O -> N[C@H]1[SiH2]C[C@H]1C=O | 79 ± 1 | 22 ± 1
NC1=C2SSC2CC1 -> [NH2+]=C1CCC=C1S[S-] | 18 ± 1 | -1 ± 2
NC1=C2SSC2CC1 -> [NH2+]=C1CCC([S-])C1=S | 20 ± 2 | 17 ± 2
NC1=C2SSC2CC1 -> NC12CCC3[S+]1C32[S-] | 21 ± 2 | -3 ± 1
CC(=S)CCl.C[Si]1(O)CC1 -> CC(S)(CCl)O[Si]1(C)CC1 | 32 ± 1 | -13 ± 1
CC(=S)CCl.C[Si]1(O)CC1 -> CC(=S)O[Si]1(C)CC1.CCl | 74 ± 1 | -4 ± 1
CC[C@H]1C[C@@H](CS)N1 -> C=CCC.N=CCS | 61 ± 2 | 15 ± 1
CC[C@H]1C[C@@H](CS)N1 -> CC[C@H]1C[C@@]2(CS2)N1.[H][H] | 66 ± 1 | 34 ± 1
CC[C@H]1C[C@@H](CS)N1 -> CC[C@H]1C[C@@H](S)CN1 | 69 ± 1 | -15 ± 1
CC[C@H]1C[C@@H](CS)N1 -> CCC1CC=N1.CS | 89 ± 1 | 22 ± 1